Computed reactions, easiest found (electronic energies, gas phase; relative to separate molecules; products apart, ions in contact; closed-shell steps only)

reaction, barrier, reaction energy (kcal/mol)
C/C(N)=C(\C)Cl.C=C=CCC=C>>C=C=CC[C@@H](C)[C@@](C)(Cl)C(C)=N  34 ± 1  -26 ± 1
C/C(N)=C(\C)Cl.C=C=CCC=C>>C=C=CC[C@@H](C)[C@](C)(N)C(=C)Cl  41 ± 1  -18 ± 1
CC[C@@]1(OCF)[C@H](P)S[C@H]1Br>>CC[C@](C=P)(OCF)[C@@H](S)Br  58 ± 1  11 ± 1
CC[C@@]1(OCF)[C@H](P)S[C@H]1Br>>CC/C(=C/P)OCF.S=CBr  63 ± 2  31 ± 1
CC[C@@]1(OCF)[C@H](P)S[C@H]1Br>>C/C=C1\[C@H](P)S[C@H]1Br.OCF  67 ± 1  20 ± 1
CC[C@@]1(OCF)[C@H](P)S[C@H]1Br>>CC/C(=C\SC=P)[OH+]CF.[Br-]  98 ± 1  68 ± 1